Calculated relative energies of isomers, kJ/mol (gas phase, electronic energies; best shapes found; machine-learned potential, ±3 kJ/mol)

C=C(Br)CCCCBF < B[C@H]1CCC[C@]1(Br)CF < CCCC1(CF)[CH-]B[Br+]1
0, 150, 283

---

COP(=O)(OC)OCC#N < COP12(O)OCN=C1CO2 < COP1(O)(OC)OC1C#N < C=C=NOP(=O)(OC)OC
0, 149, 170, 249